[R]C1=CC(=O)NC1=O with hydrogen fluoride (addition): computed barriers for 17 substituents R (gas phase, electronic energies; relative to separate molecules; closed-shell steps only; lowest routes found; ±0.03 eV)

R = fluoromethyl: F.O=C1C=C(CF)C(=O)N1 → O=C1NC(=O)[C@@H](CF)[C@@H]1F

R,barrier / eV,reaction energy / eV
isopropyl,2.43,-0.26
methylsulfonyl,2.17,-0.53
H,2.27,-0.42
2-hydroxyethyl,2.35,-0.33
trifluoromethoxy,2.62,-0.24
difluoromethyl,2.26,-0.47
cyanomethyl,2.43,-0.31
aminomethyl,2.40,-0.39
bromo,2.46,-0.31
carbamoyl,2.58,-0.32
cyclopropyl,2.49,-0.17
trifluoromethyl,2.27,-0.45
methoxycarbonyl,2.24,-0.44
vinyl,2.47,-0.10
isopropenyl,2.47,-0.10
mercapto,2.60,-0.07
fluoromethyl,2.33,-0.37